Computed reactions, easiest found (gas phase, electronic energies; reactants and products apart; from a machine-learned potential)

C=C(Br)C(C)(N)F

| product | barrier (eV) | reaction energy (eV) |
|---|---|---|
| C=C(Br)C(C)=N.F | 1.86 ± 0.02 | 0.52 ± 0.02 |
| C=C(N)C(=C)Br.F | 1.92 ± 0.02 | 0.72 ± 0.02 |
| C/C(N)=C(/Br)CF | 2.13 ± 0.02 | 0.09 ± 0.02 |
| C[C@]1(F)N[C@]1(C)Br | 3.23 ± 0.02 | 0.51 ± 0.02 |
| Br.C#CC(C)(N)F | 3.24 ± 0.02 | 1.50 ± 0.02 |
| C[C@]1(Br)C[C@@]1(N)F | 3.61 ± 0.09 | 0.50 ± 0.02 |

---

C/N=C1/[C@H]([C@H](C)O)[C@]1(C)F

| product | barrier (eV) | reaction energy (eV) |
|---|---|---|
| C=N/C(=C\[C@H](C)O)[C@H](C)F | 2.10 ± 0.09 | -0.84 ± 0.03 |
| C=C1/C(=N\C)[C@@H]1[C@H](C)O.F | 3.10 ± 0.03 | 0.97 ± 0.03 |
| C=C[C@H]1/C(=N/C)[C@@]1(C)F.O | 3.21 ± 0.03 | 0.71 ± 0.03 |

---

C=C1N[SiH2]1.CCCSCO

| product | barrier (eV) | reaction energy (eV) |
|---|---|---|
| CCCSCO[SiH2]C(C)=N | 0.59 ± 0.03 | -2.67 ± 0.03 |